Loss of acetone: 5 computed examples (electronic energies, gas phase; products apart; closed-shell steps only; ±0.02 eV)

(reaction energy; eV)
C=C(C)OC1(C)[BH2-][NH2+]1 → C=C1[BH2-][NH2+]1.CC(C)=O: 0.64
CC(N)=C=NC(C)(C)O → CC(C)=O.CC(N)C#N: -0.71
C=C(C)OC1(C)[BH2-][NH2+]1 → CC(C)=O.CC1=[NH+][BH2-]1: 0.63
C[C@H]1CO[C@@](C)(CN)O1 → CC(=O)CN.CC(C)=O: 0.13
C=C(C)OC1(C)[BH2-][NH2+]1 → CC(C)=O.CC1=[BH-][NH2+]1: 1.23